Addition: 6 computed examples (gas phase, electronic energies; relative to the pair in contact; from a machine-learned potential, ±0.03 eV)

(barrier, reaction energy; eV)
C=CC(=O)OC.O=P([O-])(O)O>>C=CC(O)(OC)OP(=O)([O-])O  0.50  0.18
COC(=O)/C=C/SC.[C-]#N>>COC(=O)C(C#N)[CH-]SC  1.03  0.67
CC#C/C=C/C(=O)OC.C[S-]>>C/[C-]=C(/C=C/C(=O)OC)SC  0.49  0.11
COC(=O)/C=C/P(C)C.[CH2-]C#N>>C#C[N-]C(O)(/C=C/P(C)C)OC  2.15  1.23
COC(=O)/C=C/CC(C)=O.C[S-]>>CO/C([O-])=C\C(CC(C)=O)SC  0.39  0.03
COC(=O)/C=C/P(C)C.[C-]#N>>CO/C([O-])=C\C(C#N)P(C)C  0.53  -0.40